Loss of hydrogen chloride, calculated (gas phase, no zero-point energy; products apart; closed-shell steps only; from a machine-learned potential)

reaction energy, barrier in kcal/mol
C=C[C@@H]1N[C@@H]1CCl | C=CC1NC1=C.Cl | 27 ± 1 | 74 ± 1
CC(S)CCC1(Cl)CC1 | CC(S)CCC1=CC1.Cl | 43 ± 1 | 72 ± 1
NCC(S)CCl | C=CCNS.Cl | 32 ± 1 | 74 ± 1
C[C@H](C#N)[C@@H](C)Cl | C=CC(C)C#N.Cl | 21 ± 1 | 61 ± 1
CC1=C=C[C@@H](Cl)[C@H](C)C1 | CC1=C=C=CC(C)C1.Cl | 41 ± 1 | 55 ± 2
C[C@@H](O)[C@@H](S)C(=S)Cl | CC(O)C(S)=C=S.Cl | 21 ± 1 | 45 ± 1
CCC(N)/N=C\Cl | Cl.NC1CCC=N1 | 2 ± 1 | 63 ± 1
CCC(N)/N=C\Cl | CCC1N=CN1.Cl | 25 ± 1 | 51 ± 1
O=C(Cl)C1C[SiH2]1 | Cl.O=C=C1C[SiH2]1 | 29 ± 1 | 41 ± 1
O=C(Cl)C1C[SiH2]1 | Cl.[O+]#CC1C[SiH-]1 | 39 ± 1 | 42 ± 1
CP(C)[C@@H]1N[C@H]1CCl | C=C1NC1P(C)C.Cl | 28 ± 1 | 74 ± 1
C#C[C@@H](Cl)[C@@H](C)Cl | C#C/C=C(\C)Cl.Cl | 11 ± 1 | 61 ± 1
NC(Cl)C(=O)CBr | Cl.N=CC(=O)CBr | 18 ± 1 | 29 ± 1
CC(C)=C(S)Cl | CC(C)=C=S.Cl | 17 ± 1 | 50 ± 1
CC1(Cl)CP1BN=O | CC1=CP1BN=O.Cl | 26 ± 1 | 68 ± 2